Calculated reactions, lowest barriers found (gas phase, electronic energies; relative to the pair in contact; products in contact; machine-learned potential)

From N#C/C=C\c1ccncc1.[CH2-]C#N
- CC#N.N#CC=C=C1C=C[N-]C=C1: barrier 12.9 ± 0.9 kcal/mol; reaction energy 2.0 ± 0.9 kcal/mol


From C#C/C=C\C#N.[CH2-]C#N
- [CH-]=C(/C=C\C#N)CC#N: barrier 13.7 ± 0.7 kcal/mol; reaction energy -15.4 ± 0.6 kcal/mol


From CN(C)/C=C/C#N.[CH2-]C#N
- CC#N.CN(C)/[C-]=C/C#N: barrier 14.2 ± 0.7 kcal/mol; reaction energy 6.6 ± 0.7 kcal/mol
- CN(C)/C=C/[C-]=N\CC#N: barrier 42.8 ± 0.7 kcal/mol; reaction energy 31.5 ± 0.7 kcal/mol


From N#C/C=C\c1ccc(Cl)cc1.[CH2-]C#N
- CC#N.N#C/[C-]=C\c1ccc(Cl)cc1: barrier 10.7 ± 1.0 kcal/mol; reaction energy -0.4 ± 1.0 kcal/mol
- CC#N.N#C/C=[C-]\c1ccc(Cl)cc1: barrier 14.2 ± 1.0 kcal/mol; reaction energy 5.4 ± 1.0 kcal/mol
- [CH-]=C=NC1CC(Cl)=CC=C1/C=C\C#N: barrier 67.1 ± 1.0 kcal/mol; reaction energy 45.0 ± 1.0 kcal/mol


From C=CC#N.O=P([O-])(O)O
- CC(C#N)OP(=O)([O-])O: barrier 37.7 ± 0.6 kcal/mol; reaction energy -5.2 ± 0.6 kcal/mol
- C=COP(=O)(O)O.[C-]#N: barrier 77.8 ± 0.6 kcal/mol; reaction energy 41.6 ± 0.6 kcal/mol


From C/C=C\C#N.[F-]
- C=C[CH-]C#N.F: barrier 4.5 ± 0.4 kcal/mol; reaction energy -0.9 ± 0.4 kcal/mol
- C/C=[C-]\C#N.F: barrier 19.2 ± 0.4 kcal/mol; reaction energy 10.3 ± 0.4 kcal/mol
- C#CC.F.[C-]#N: barrier 43.0 ± 0.4 kcal/mol; reaction energy 31.2 ± 0.5 kcal/mol
- C/C=C/F.[C-]#N: barrier 61.1 ± 0.4 kcal/mol; reaction energy 15.2 ± 0.4 kcal/mol
- CF.[CH-]=CC#N: barrier 98.3 ± 0.4 kcal/mol; reaction energy 48.8 ± 0.4 kcal/mol


From N#C/C=C\c1ccc(Cl)cc1.[F-]
- N#C[CH-]C(F)c1ccc(Cl)cc1: barrier 7.2 ± 0.8 kcal/mol; reaction energy 4.5 ± 0.8 kcal/mol
- C#Cc1ccc(Cl)cc1.F.[C-]#N: barrier 41.5 ± 0.8 kcal/mol; reaction energy 34.7 ± 0.8 kcal/mol
- N#C\C=C/C(=C/C=[C-]/Cl)/C=C/F: barrier 78.3 ± 0.8 kcal/mol; reaction energy 65.8 ± 0.8 kcal/mol


From N#C/C=C\Cl.[F-]
- N#C/C=C\F.[Cl-]: barrier 11.7 ± 0.5 kcal/mol; reaction energy -22.3 ± 0.4 kcal/mol
- F/C=C/Cl.[C-]#N: barrier 65.7 ± 0.5 kcal/mol; reaction energy 23.2 ± 0.4 kcal/mol